Calculated reaction energies (gas phase, electronic energies; relative to separate molecules; products apart, ions in contact; closed-shell steps only)

CS[C@@H](CO)[C@@H](O)F
→ CSC(C=O)CO.F: ΔE 12.7 ± 0.6 kcal/mol
→ CS/C(=C\O)CO.F: ΔE 17.1 ± 0.6 kcal/mol
→ CS[C@@H](O)[C@H](F)CO: ΔE 8.2 ± 0.6 kcal/mol
→ C=C(SC)C(O)F.O: ΔE 12.3 ± 0.6 kcal/mol
→ CS/C(=C/F)CO.O: ΔE 23.5 ± 0.6 kcal/mol
→ CSCCO.O=CF: ΔE 9.4 ± 0.6 kcal/mol
→ C=O.CSCC(O)F: ΔE 18.8 ± 0.6 kcal/mol


CC(O)C#N.CCCS
→ CCCSN[C]C(C)O: ΔE 37.8 ± 0.6 kcal/mol
→ CCC/N=C(\S)C(C)O: ΔE -10.9 ± 0.6 kcal/mol
→ C[C@@H](O)C(=N)[C@@H](C)CS: ΔE -11.7 ± 0.6 kcal/mol


C[C@@]1(O)CN=C[C@H]1OCO
→ C=O.C[C@@]1(O)CN=C[C@H]1O: ΔE 19.5 ± 0.7 kcal/mol
→ C/N=C\C(OCO)C(C)=O: ΔE 12.0 ± 0.7 kcal/mol
→ C.O=C1CN=CC1OCO: ΔE 13.3 ± 0.7 kcal/mol


CCN(CF)CC(C)O
→ C=CCN(CC)CF.O: ΔE 19.0 ± 0.6 kcal/mol
→ C=C.CC(O)CNCF: ΔE 22.8 ± 0.6 kcal/mol
→ C.CCN(CF)CC=O: ΔE 15.9 ± 0.6 kcal/mol
→ CC=O.CCN(C)CF: ΔE 16.2 ± 0.6 kcal/mol


N=CCN.O=[O+][O-]
→ NCC1NOOO1: ΔE -28.7 ± 0.5 kcal/mol
→ N=CC=[NH2+].[O-]OO: ΔE -9.7 ± 2.1 kcal/mol
→ [NH+]#CCN.[O-]OO: ΔE 17.8 ± 2.1 kcal/mol


[O-]c1c#[n+]sc1
→ N#CC(=O)C=S: ΔE -52.1 ± 2.1 kcal/mol